Isomers, calculated energies in kJ/mol (gas phase, no zero-point energy; best shapes found)

| isomer | energy |
|---|---|
| C=C1CC1(O)OC | 0 |
| CO[C@@H]1C[C@]12CO2 | 65 ± 1 |
| COC1=C(CO)C1 | 72 ± 1 |

| isomer | energy |
|---|---|
| N=CNCCC(O)=S | 0 |
| O=C1CCNCNS1 | 24 ± 2 |
| C=NCCC(=O)SN | 58 ± 2 |
| C=NSC(=O)CCN | 72 ± 2 |
| OC12CCN1CNS2 | 95 ± 2 |
| C=NCNSC(=C)O | 142 ± 2 |
| [O-]C1=CC[NH2+]CNS1 | 206 ± 2 |

| isomer | energy |
|---|---|
| CN/C(CN)=N/P | 0 |
| C/N=C(\CN)NP | 6 ± 2 |
| CN(P)C(=N)CN | 12 ± 2 |

| isomer | energy |
|---|---|
| CCC#CC(C)(N)C=O | 0 |
| CCC=C=C(N)CC=O | 2 ± 3 |
| CCC#C/C(N)=C\CO | 23 ± 3 |
| CCC#C[C@@]1(N)C[C@H]1O | 78 ± 3 |
| CC=C=[C-][C@@]1([NH3+])C[C@H]1O | 312 ± 3 |

| isomer | energy |
|---|---|
| C=C=C(SC=O)/C(C)=N/O | 0 |
| C=C=C1SC(O)N(O)C1=C | 39 ± 3 |
| C#C/C(SC=O)=C(/C)NO | 51 ± 3 |
| C/C(C#CCOC=S)=N\O | 56 ± 3 |
| C=C1OC2SC1=C(C)N2O | 195 ± 3 |

| isomer | energy |
|---|---|
| CS/C(C)=C(\C)NC=O | 0 |
| CSC(C)/C(C)=N\C=O | 27 ± 3 |
| CS/C(C)=C(C)/N=C\O | 39 ± 3 |
| CS[C@@]1(C)C(C)=N[C@H]1O | 79 ± 3 |
| C=C(SC)/C(C)=N\CO | 93 ± 3 |